Isomers by computed energy, kJ/mol (gas phase, electronic energies; best shapes found; machine-learned potential, ±2 kJ/mol)

isomer,energy
CCC(=S)/C(C)=C/Cl,0
C=C(CCl)/C(S)=C/C,24
C=C1[C@@H](Cl)[C@]1(S)CC,116